Loss of chloride, calculated (electronic energies, gas phase; relative to the pair in contact; products in contact; from a machine-learned potential, ±0.6 kcal/mol)

barrier, reaction energy in kcal/mol
COCOCCCl.[BH4-] | B.CCOCOC.[Cl-] | 22 | -6
COCOCCl.O=N[O-] | C=O.COCON=O.[Cl-] | 45 | 1
COCOCCCl.C[O-] | C=COCOC.CO.[Cl-] | 16 | -42
COCOCCl.[F-] | C=O.COCF.[Cl-] | 22 | -18